[R]CC(O)(O)c1ccc(F)cc1 (loss of water): calculated barriers against R (electronic energies, gas phase; products apart; lowest routes found; ±4 kJ/mol)

R = trimethylsilyl: C[Si](C)(C)CC(O)(O)c1ccc(F)cc1 → C[Si](C)(C)CC(=O)c1ccc(F)cc1.O

R,barrier / kJ/mol,reaction energy / kJ/mol
H,185,+23
acetoxy,199,+36
trimethylsilyl,187,+18
cyano,192,+36
carboxy,208,+44